Lowest calculated barriers found (gas phase, electronic energies; reactants and products apart; closed-shell steps only; from a machine-learned potential)

CCC(=C=C=S)CO

| product | reaction energy (kJ/mol) | barrier (kJ/mol) | kind |
|---|---|---|---|
| CCC(C=O)C=C=S | -65 ± 2 | 169 ± 2 |  |
| CCC1(C=C=S)CO1 | 11 ± 2 | 188 ± 9 |  |
| C=O.CCC#CC=S | 97 ± 2 | 206 ± 2 | loss of formaldehyde |
| C/C=C(\C#CS)CO | 13 ± 2 | 236 ± 2 | [1,5] hydrogen shift |
| C=C.OCC#CC=S | 143 ± 2 | 261 ± 3 | loss of ethylene |
| CCC1=C=C(S)OC1 | 85 ± 2 | 277 ± 2 |  |
| CCC1=CC(=S)OC1 | -164 ± 2 | 372 ± 3 |  |
| C=O.CCC=C=C=S | 94 ± 2 | 394 ± 9 | loss of formaldehyde |

CC1=NC=C/C1=C\O

| product | reaction energy (kJ/mol) | barrier (kJ/mol) | kind |
|---|---|---|---|
| CC1=C(C=O)CC=N1 | -18 ± 2 | 157 ± 2 | [1,7] hydrogen shift |

CC(=O)C#CCCO

| product | reaction energy (kJ/mol) | barrier (kJ/mol) | kind |
|---|---|---|---|
| C=C=CC(C)=O.C=O | 73 ± 1 | 200 ± 1 | loss of formaldehyde |
| CC(O)=C=C=CCO | 72 ± 1 | 263 ± 1 | [1,5] hydrogen shift |
| C=CC#CC(C)=O.O | 49 ± 1 | 267 ± 1 | loss of water |
| C=C=C(CO)C(C)=O | -21 ± 1 | 303 ± 2 | [1,3] shift of a group |
| CC(=C=C=O)CCO | 14 ± 1 | 360 ± 2 | [1,3] shift of a group |
| C=O.CC#CC(C)=O | 79 ± 1 | 396 ± 1 | loss of formaldehyde |

C=C=C(CC)N1C2C=[PH]21

| product | reaction energy (kJ/mol) | barrier (kJ/mol) | kind |
|---|---|---|---|
| C=C=C(CC)/N=C/C=P | -14 ± 3 | 94 ± 3 |  |
| C=C/C(CC)=[N+]1/C=C[P-]1 | -15 ± 3 | 119 ± 3 |  |
| C=C=C(CC)[N+]1=CC[P-]1 | 50 ± 3 | 127 ± 3 |  |
| CCC#CCC1C2N=[PH]12 | -25 ± 3 | 159 ± 3 | [3,3] sigmatropic shift |
| C#C/C(CC)=N/C=C\P | 5 ± 3 | 217 ± 3 |  |

CNC(C)(Cl)C(C)(C)O

| product | reaction energy (kJ/mol) | barrier (kJ/mol) | kind |
|---|---|---|---|
| C=C(NC)C(C)(C)O.Cl | 87 ± 3 | 86 ± 3 | loss of hydrogen chloride |
| CNC(CCl)C(C)(C)O | 44 ± 3 | 253 ± 3 |  |
| C=C(C)C(C)(Cl)NC.O | 77 ± 3 | 296 ± 3 | loss of water |
| CC(=N)C(C)(C)O.CCl | 62 ± 3 | 319 ± 3 | loss of chloromethane |
| CC(C)=O.CNC(C)Cl | 52 ± 3 | 382 ± 3 | loss of acetone |

C/C=N/B1CCC1

| product | reaction energy (kJ/mol) | barrier (kJ/mol) | kind |
|---|---|---|---|
| C=CCB/N=C\C | 3 ± 2 | 241 ± 2 |  |
| C=CCBN=CC | 4 ± 2 | 241 ± 2 |  |
| C=CNB1CCC1 | -28 ± 2 | 293 ± 2 | [1,3] hydrogen shift |
| C/[C-]=N/[B+]CCC | 181 ± 9 | 334 ± 2 |  |

NC(Cl)OCCF

| product | reaction energy (kJ/mol) | barrier (kJ/mol) | kind |
|---|---|---|---|
| Cl.N=COCCF | 35 ± 2 | 67 ± 2 | loss of hydrogen chloride |
| FCCCl.NC=O | -25 ± 2 | 235 ± 2 |  |
| N=CCl.OCCF | 66 ± 2 | 251 ± 2 |  |
| C=COC(N)Cl.F | 44 ± 2 | 279 ± 2 | loss of hydrogen fluoride |
| C=CF.NC(O)Cl | 61 ± 2 | 314 ± 2 |  |

CN/C=C(/C)COCN

| product | reaction energy (kJ/mol) | barrier (kJ/mol) | kind |
|---|---|---|---|
| C=C(C)CNC.NC=O | -27 ± 3 | 207 ± 3 |  |
| C=N.CN/C=C(/C)CO | 82 ± 3 | 254 ± 3 |  |

S=C(Cl)OC1CC1

| product | reaction energy (kJ/mol) | barrier (kJ/mol) | kind |
|---|---|---|---|
| C=CCSC(=O)Cl | -106 ± 2 | 180 ± 2 |  |
| C1=CC1.O=C(S)Cl | 140 ± 2 | 220 ± 2 |  |
| O=C(Cl)SC1CC1 | -81 ± 2 | 222 ± 2 | [1,3] shift of a group |
| C=C=C.Cl.O=C=S | -2 ± 2 | 238 ± 2 |  |
| Cl[C@@]12O[C@@H]1CCS2 | -45 ± 2 | 287 ± 9 |  |
| O=CCCC(=S)Cl | -79 ± 2 | 293 ± 2 |  |

C=C=C(O)ON.NCP

| product | reaction energy (kJ/mol) | barrier (kJ/mol) | kind |
|---|---|---|---|
| C=CC(O)(ON)PCN | -190 ± 3 | 110 ± 3 | addition |
| NCPC/C=C(\O)ON | -195 ± 3 | 279 ± 3 | addition |

C=CCSC=S.C=NC1NC1=C

| product | reaction energy (kJ/mol) | barrier (kJ/mol) | kind |
|---|---|---|---|
| C=N[C@@H]1N=C1C[C@@H](C)CSC=S | -141 ± 4 | 112 ± 4 | addition |

C[C@@H]1C=C(O)[C@@H](N)CC1

| product | reaction energy (kJ/mol) | barrier (kJ/mol) | kind |
|---|---|---|---|
| C[C@H]1CC[C@H](N)C(=O)C1 | -36 ± 3 | 267 ± 3 | [1,3] hydrogen shift |
| C.NC1=C(O)C=CCC1 | 77 ± 3 | 349 ± 3 | loss of methane |
| CC(C=C=O)CCCN | 89 ± 3 | 405 ± 3 |  |